Calculated reactions, lowest barriers found (gas phase, electronic energies; ±3 kJ/mol)

Reactant: C#C[C@]1(CC)C(=C)N[C@@]1(C)F
Product: C=C=C(CC)C(=C)NC(=C)F
Barrier: 213 kJ/mol
Reaction energy: 2 kJ/mol